Computed reactions and their energies (gas phase, no zero-point energy; products apart; machine-learned potential, ±0.03 eV)

C=COC(C)(F)C(C)=O

| product | reaction energy (eV) | kind |
|---|---|---|
| C=C(F)C(C)=O.CC=O | 0.48 | loss of acetaldehyde |
| C/C(F)=C(\C)OCC=O | 0.59 | [3,3] sigmatropic shift |
| C[C@@]1(O)C=CO[C@@]1(C)F | -0.51 |  |
| C=C1O[C@@H](C)O[C@]1(C)F | -0.47 |  |
| C=C1OCCOC1(C)F | 0.05 |  |
| CC(=O)C(C)(F)CC=O | -0.60 | [1,3] shift of a group |
| C=COC(C)(F)C(=C)O | 0.37 | [1,3] hydrogen shift |